Computed reactions and their energies (gas phase, electronic energies; reactants and products apart; closed-shell steps only; from a machine-learned potential)

From CCOC(CC)CF

| product | reaction energy (kJ/mol) | kind |
|---|---|---|
| C=C(CC)OCC.F | 24 ± 2 | loss of hydrogen fluoride |
| C=C.CCC(O)CF | 68 ± 2 | loss of ethylene |
| CCOCC(F)CC | -5 ± 2 |  |
| C/C=C\CF.CCO | 77 ± 2 | loss of ethanol |
| CC/C=C\F.CCO | 71 ± 2 | loss of ethanol |
| CC/C=C/F.CCO | 73 ± 2 | loss of ethanol |
| CC.CC(C=O)CF | 20 ± 2 | loss of ethane |

From N[C@@H](F)[C@H]1C[C@@H]1O

| product | reaction energy (kJ/mol) | kind |
|---|---|---|
| F.N=C[C@H]1C[C@@H]1O | 62 ± 2 | loss of hydrogen fluoride |
| C[C@@H](C=O)[C@@H](N)F | -75 ± 2 |  |

From COC(C)/C(C)=C\O

| product | reaction energy (kJ/mol) | kind |
|---|---|---|
| C/C=C(/C)C=O.CO | 44 ± 1 | loss of methanol |
| C.CO/C=C(\C)C=O | 37 ± 1 | loss of methane |
| C.CO/C=C(/C)C=O | 50 ± 1 | loss of methane |

From CC(O)/C=N/N.N#CSC1=CC1

| product | reaction energy (kJ/mol) | kind |
|---|---|---|
| C[C@@H](/C=N/N)O[C@H]1C[C@@H]1SC#N | -172 ± 4 | addition |

From C=C(S)CCCC

| product | reaction energy (kJ/mol) | kind |
|---|---|---|
| CCCCC(C)=S | -19 ± 2 |  |
| C=C=S.CCCC | 100 ± 2 |  |
| C#CCCCC.S | 140 ± 2 | loss of hydrogen sulfide |
| SC1CCCCC1 | -83 ± 2 |  |

From C=C(Cl)C1SN=C1CC

| product | reaction energy (kJ/mol) | kind |
|---|---|---|
| CCC1=NSCC(Cl)=C1 | -90 ± 3 | [1,3] shift of a group |
| CCC#N.ClC1=CSC1 | 2 ± 3 |  |
| C=C(Cl)C/C(=C/C)N=S | 62 ± 9 |  |

From N[C@@]1(F)C=C[C@@H]2N[C@@H]21

| product | reaction energy (kJ/mol) | kind |
|---|---|---|
| F.N=C1C=C[C@@H]2N[C@H]12 | 48 ± 2 | loss of hydrogen fluoride |
| N=C/C=C\C=C(\N)F | -18 ± 2 |  |
| NC1(F)C=NC=CC1 | -65 ± 2 |  |
| F[C@]12N[C@H]1C[C@@H]1N[C@@H]12 | 63 ± 2 |  |

From C/C(O)=N/CS.CSC1=NC1

| product | reaction energy (kJ/mol) | kind |
|---|---|---|
| CS[C@@H]1CN1[C@](C)(O)/N=C\S | -74 ± 3 | addition |
| CSC1(O/C(C)=N\CS)CN1 | -56 ± 3 | addition |
| CS[C@@]1([C@@](C)(O)/N=C\S)CN1 | -84 ± 3 | addition |
| CSC1CN1N(CS)C(C)=O | -40 ± 3 | addition |